Isomers, calculated energies in kcal/mol (gas phase, no zero-point energy; best shapes found; from a machine-learned potential)

C=CC(N)C(C)=O  0.0
C=C1OCCC1N  2.1 ± 0.5
C[C@]12N[C@H]1CCO2  11.2 ± 0.5
C=C(C=N)OCC  13.5 ± 0.5
C#CC(N)CCO  30.2 ± 0.5

C/N=C(/C=O)SC  0.0
C=N/C(=C/O)SC  10.1 ± 0.5
C=[S+]/C(=C\O)[N-]C  58.4 ± 2.1